Calculated reactions (gas phase, electronic energies)

reaction, barrier (kcal/mol)
CC1(S)CC=CCO1>>CC(=S)C/C=C\CO  43.4 ± 0.6
CC1(S)CC=CCO1>>C=C1CC=CCO1.S  52.9 ± 0.6
CC1(S)CC=CCO1>>C=CC(S)CC(C)=O  58.3 ± 0.6
CC1(S)CC=CCO1>>C[C@@]12CC[C@@H](CO1)S2  59.0 ± 2.1
CC1(S)CC=CCO1>>C/C(S)=C/C=C\CO  72.6 ± 0.6
CC1(S)CC=CCO1>>C=C(S)C/C=C\CO  75.1 ± 0.6
CC1(S)CC=CCO1>>C/C=C\COC(C)=S  76.5 ± 0.6
CC1(S)CC=CCO1>>SCC1CC=CCO1  85.0 ± 0.6
CC1(S)CC=CCO1>>C.S=C1CC=CCO1  92.0 ± 2.1
NCC(=O)C([O-])C(=O)O>>NCC(=O)[C@@H]1O[C@]1([O-])O  13.4 ± 0.6
NCC(=O)C([O-])C(=O)O>>N/C=C(\[O-])C(O)C(=O)O  19.9 ± 0.6
NCC(=O)C([O-])C(=O)O>>NCC(=O)/C(O)=C(\[O-])O  43.2 ± 0.7
NCC(=O)C([O-])C(=O)O>>O=C1CNC(O)(O)C1[O-]  45.1 ± 0.7
NCC(=O)C([O-])C(=O)O>>N.O=C(O)C1OC=C1[O-]  66.3 ± 0.6